Calculated reactions (gas phase, electronic energies; reactants and products apart; from a machine-learned potential)

C/C([OH:3])=[N:4]\N.C/[C:1](CN)=[CH:2]\O>>CC(=[O:3])[N:4](N)[C@H:2](O)[C@@H:1](C)CN
broken O3–H5; formed C1–H5, C2–N4
barrier 1.22 ± 0.03 eV; reaction energy -1.37 ± 0.03 eV

C/C([OH:3])=[N:4]\N.C/[C:1](CN)=[CH:2]\O>>CC(=[O:3])[N:4](N)[C:1](C)(CN)[CH2:2]O
broken O3–H5; formed C1–N4, C2–H5
barrier 1.49 ± 0.03 eV; reaction energy -1.03 ± 0.03 eV

CC(C)(C)[C:1](CO)([OH:2])[SiH3:3]>>CC(C)(C)[CH:1](CO)[SiH2:3][OH:2]
broken C1–O2, Si3–H4; formed C1–H4, O2–Si3
barrier 2.22 ± 0.03 eV; reaction energy -1.88 ± 0.03 eV

CC(C)(C)C(CO)([OH:1])[SiH3:2]>>CC(C)(C)C1(CO)[O:1][SiH2:2]1.[H:3][H:4]
broken O1–H3, Si2–H4; formed O1–Si2, H3–H4
barrier 2.65 ± 0.03 eV; reaction energy 0.83 ± 0.03 eV

CC(C)(C)[C:1]([SiH3])([OH:2])[CH2:3]O>>CC(C)(C)/[C:1]([SiH3])=[CH:3]/O.[OH2:2]
broken C1–O2, C3–H4; formed O2–H4
barrier 2.85 ± 0.03 eV; reaction energy 0.16 ± 0.03 eV

CC(C)(C)[C:1](CO)([OH:2])[SiH3:3]>>CC(C)(C)[C:1](CO)=[SiH2:3].[OH2:2]
broken C1–O2, Si3–H4; formed O2–H4
barrier 2.95 ± 0.03 eV; reaction energy 1.22 ± 0.03 eV

CC(C)(C)[C:1]([SiH3])([OH:2])[CH2:3]O>>CC(C)(C)[C:1]([SiH3])=[O:2].O[CH3:3]
broken C1–C3, O2–H4; formed C3–H4
barrier 3.37 ± 0.09 eV; reaction energy 0.60 ± 0.03 eV

C[C:1](C)(C)[C:2]([SiH3])(CO)[OH:3]>>C[CH:1](C)C.OC[C:2]([SiH3])=[O:3]
broken C1–C2, O3–H4; formed C1–H4
barrier 3.77 ± 0.03 eV; reaction energy 0.51 ± 0.03 eV

CC#C/C([OH:1])=[N:2]\CN>>CC#CC(=[O:1])[NH:2]CN
broken O1–H3; formed N2–H3
barrier 1.53 ± 0.03 eV; reaction energy -0.58 ± 0.02 eV

C[C:1]#C/C(O)=N\[CH2:2]N>>C[CH:1]=C=C(O)/N=[CH:2]/N
broken C2–H3; formed C1–H3
barrier 1.70 ± 0.02 eV; reaction energy -0.01 ± 0.02 eV

CC#C/C(O)=[N:1]\[CH2:2][NH2:3]>>CC#CC(O)=[NH:1].[CH2:2]=[NH:3]
broken N1–C2, N3–H4; formed N1–H4
barrier 2.76 ± 0.03 eV; reaction energy 0.82 ± 0.02 eV